Isomers by computed energy, kcal/mol (electronic energies, gas phase; best shapes found; from a machine-learned potential, ±0.6 kcal/mol)

isomer,energy
C[C@H]1[C@H](O)SC[C@]1(O)F,0
C[C@@H](C=O)[C@@](O)(F)CS,7
C[C@H]1[C@@H](O)O[C@]1(F)CS,20

isomer,energy
C=CC=C=NC,0
C=NC1=CCC1,2
C/N=C1/[C@H]2C[C@@H]12,25
CNC1=C2CC21,48

isomer,energy
CC(C)C(C)C(=N)C=O,0
C[C@@H]1C[C@@](N)(C=O)[C@@H]1C,7
C=CC(C)C/C(N)=C/O,13
C=CC(C)C/C([NH3+])=C\[O-],48

isomer,energy
C=C(C#N)C(=O)CC(=O)O,0
N#CC1=C(O)CC(=O)OC1,1
N=C=C1COC(=O)CC1=O,16
N=C=C1COC(=O)C=C1O,22
O=C1CC(=O)C2(C=N2)CO1,36
N=C=C(CO)C(=O)C=C=O,40